Computed reactions and their energies (electronic energies, gas phase; relative to separate molecules; from a machine-learned potential)

reactant: C=N[C@H]1C2=C[C@H]21.OPC(F)N=S
product: C=N[C@@H]1C=C[C@@H]1P(O)[C@H](F)N=S
reaction energy: -80.2 ± 2.2 kcal/mol

---

reactant: C=C(N)C#CN.N/C(C=S)=C/F
product: NC1=C=C(N)SC(/C(N)=C\F)C1
reaction energy: -31.3 ± 0.8 kcal/mol